Easiest reactions found, calculated (gas phase, electronic energies; reactants and products apart; closed-shell steps only; from a machine-learned potential)

reactant: C=CC=C=S.N=CO/N=C\F
product: N=CON1C(=S)C=CCC1F
reaction energy: -49.2 ± 0.8 kcal/mol
barrier: 25.3 ± 0.8 kcal/mol

reactant: C=CC=C=S.N=CO/N=C\F
product: N=CON1CC=CC(=S)C1F
reaction energy: -38.9 ± 0.8 kcal/mol
barrier: 35.4 ± 0.8 kcal/mol

reactant: C=CC=C=S.N=CO/N=C\F
product: F/C=N\OC1NCC=CC1=S
reaction energy: -35.8 ± 0.8 kcal/mol
barrier: 36.1 ± 0.8 kcal/mol

---

reactant: CCC(=C\N)/C(Cl)=N\NO
product: CC/C(=C(\Cl)N=N)C(N)O
reaction energy: -27.3 ± 0.7 kcal/mol
barrier: 31.0 ± 0.7 kcal/mol

---

reactant: C=C=N/N=C(/C)SC
product: C=C=NNC(=C)SC
reaction energy: 9.3 ± 0.6 kcal/mol
barrier: 60.8 ± 0.6 kcal/mol

reactant: C=C=N/N=C(/C)SC
product: C=C(C)/N=N\C(C)=S
reaction energy: -0.9 ± 0.6 kcal/mol
barrier: 62.4 ± 0.6 kcal/mol

reactant: C=C=N/N=C(/C)SC
product: CC#N.CSC1=NC1
reaction energy: -6.1 ± 0.6 kcal/mol
barrier: 63.9 ± 0.6 kcal/mol

reactant: C=C=N/N=C(/C)SC
product: C#C/N=N\C(C)SC
reaction energy: 25.4 ± 0.6 kcal/mol
barrier: 67.6 ± 0.6 kcal/mol

---

reactant: C=C=CC(C)(S)CC
product: C=C[C@H]1S[C@@]1(C)CC
reaction energy: -16.8 ± 0.6 kcal/mol
barrier: 38.6 ± 0.6 kcal/mol

reactant: C=C=CC(C)(S)CC
product: C#CC.CCC(C)=S
reaction energy: 18.7 ± 0.6 kcal/mol
barrier: 41.9 ± 0.6 kcal/mol

reactant: C=C=CC(C)(S)CC
product: CCC1(C)C=C(C)S1
reaction energy: -17.9 ± 0.6 kcal/mol
barrier: 55.7 ± 2.1 kcal/mol

reactant: C=C=CC(C)(S)CC
product: C#CC.C/C=C(\C)S
reaction energy: 22.4 ± 0.6 kcal/mol
barrier: 59.7 ± 0.6 kcal/mol

reactant: C=C=CC(C)(S)CC
product: C#CC.C=C(S)CC
reaction energy: 23.5 ± 0.6 kcal/mol
barrier: 64.1 ± 0.6 kcal/mol

reactant: C=C=CC(C)(S)CC
product: C=C=CC(C)=S.CC
reaction energy: 15.0 ± 0.6 kcal/mol
barrier: 77.1 ± 0.6 kcal/mol

---

reactant: CC[C@H]1C(=C=O)C=NO[C@@H]1C
product: CC[C@H]1C(=C=O)[C]NO[C@@H]1C
reaction energy: 29.1 ± 0.8 kcal/mol
barrier: 70.1 ± 0.8 kcal/mol

reactant: CC[C@H]1C(=C=O)C=NO[C@@H]1C
product: C/C=C/CC.O=C=C=CN=O
reaction energy: 69.2 ± 2.2 kcal/mol
barrier: 78.0 ± 2.1 kcal/mol

reactant: CC[C@H]1C(=C=O)C=NO[C@@H]1C
product: CC/C=C(\C)ONC=C=C=O
reaction energy: 38.0 ± 0.8 kcal/mol
barrier: 99.9 ± 0.8 kcal/mol

---

reactant: C[Si]1(O)CN1
product: C[Si]1([O-])C[NH2+]1
reaction energy: 10.3 ± 0.4 kcal/mol
barrier: 38.2 ± 0.3 kcal/mol

reactant: C[Si]1(O)CN1
product: CN[Si](C)=O
reaction energy: -12.3 ± 0.4 kcal/mol
barrier: 49.4 ± 0.3 kcal/mol

reactant: C[Si]1(O)CN1
product: C.O=[Si]1CN1
reaction energy: 42.2 ± 0.3 kcal/mol
barrier: 67.8 ± 0.3 kcal/mol